Reactions found by calculation (gas phase, electronic energies; products apart; from a machine-learned potential, ±3 kJ/mol)

CC/C(C(C)(C)O)=[C:1](\[OH:2])[F:3] → CCC(C(C)(C)O)=[C:1]=[O:2].[FH:3] (loss of hydrogen fluoride): broken C1-F3, O2-H4; formed F3-H4; barrier 198 kJ/mol   ΔE = 20 kJ/mol

CC(C)(O)/C(=C(\F)[OH:3])[CH2:2][CH3:1] → CC(C)(O)C(C(F)=[O:3])=[CH2:2].[CH4:1] (loss of methane): broken C1-C2, O3-H4; formed C1-H4; barrier 250 kJ/mol   ΔE = -29 kJ/mol

CC/C(=C(\O)F)[C:1](C)([CH3:2])[OH:3] → CC/C(=C(\O)F)[C:1](C)=[CH2:2].[OH2:3] (loss of water): broken C1-O3, C2-H4; formed O3-H4; barrier 272 kJ/mol   ΔE = 46 kJ/mol

CC/[C:1](=C(\O)F)[C:2](C)(C)[OH:3] → CC/[CH:1]=C(\O)F.C[C:2](C)=[O:3] (loss of acetone): broken C1-C2, O3-H4; formed C1-H4; barrier 320 kJ/mol   ΔE = 32 kJ/mol

CC/C(=C(\O)F)[C:1](C)([CH3:2])[OH:3] → CC/C(=C(\O)F)[C:1](C)=[O:3].[CH4:2] (loss of methane): broken C1-C2, O3-H4; formed C2-H4; barrier 353 kJ/mol   ΔE = 5 kJ/mol